Ring closure (ring of 4): 10 computed examples (gas phase, no zero-point energy; closed-shell steps only)

(reaction energy; kJ/mol)
CCCC(=C=S)CNC | CCCC1=C([S-])[NH+](C)C1 | 39 ± 3
C=C=C(C=C)OOC | C=C1CC=C1OOC | -33 ± 1
F[C@@H]1OC2=CC[C@H]1C=C2 | F[C@@H]1OC2=C[C@H]3[C@@H]1C[C@@H]23 | 95 ± 3
C=NC1=CC[SiH2]OC1N=O | O=N[C@@H]1O[SiH2]C[C@H]2CN=C21 | 28 ± 3
C=C(F)/C(C)=C(/C)C(C)C | CC1=C(F)CC1(C)C(C)C | 14 ± 3
C=C(CN)/C(N)=C/C | CC1CC(CN)=C1N | 20 ± 2
C=C/C=C/CBr | BrCC1C=CC1 | 46 ± 2
C=C/C(C)=C1/CCC(=O)O1 | CC1=CCC12CCC(=O)O2 | 34 ± 2
BrC/C=C\c1ccco1 | BrC[C@@H]1C=C2OC=C[C@@H]21 | 184 ± 3
O=C(O)/C=C\CBr | OC1=CC(CBr)O1 | 162 ± 2